Calculated reactions, lowest barriers found (electronic energies, gas phase; reactants and products apart; closed-shell steps only; machine-learned potential, ±0.7 kcal/mol)

Start: CS/C(F)=N\O.OP1C2CN21

| product | barrier (kcal/mol) | reaction energy (kcal/mol) |
|---|---|---|
| CS/C(F)=N\O.O=PN1CC1 | 47.5 | -19.3 |

Start: C/C=C\ON(C)OC(C)C

| product | barrier (kcal/mol) | reaction energy (kcal/mol) |
|---|---|---|
| C=NO/C=C\C.CC(C)O | 51.7 | -15.7 |
| CC(C)C(C)C=O.CN=O | 60.0 | -17.7 |

Start: CC(=O)CC(O)Oc1ccccc1

| product | barrier (kcal/mol) | reaction energy (kcal/mol) |
|---|---|---|
| CC(=O)CC=O.Oc1ccccc1 | 48.9 | 16.0 |